Computed barriers for different R in [R]C=C=C with nitrone ([3+2] cycloaddition) (gas phase, electronic energies; relative to separate molecules; lowest routes found; from a machine-learned potential)

R = hydroxy: C=C=CO.C=[N+](C)[O-] → C=C1ON(C)CC1O

barrier, kJ/mol
C=C=CC(=O)OC.C=[N+](C)[O-] → C=C1ON(C)CC1C(=O)OC: 36 ± 3
C=C=C[SiH3].C=[N+](C)[O-] → C=C1ON(C)CC1[SiH3]: 52 ± 2
C=C=CCC(C)=O.C=[N+](C)[O-] → C=C1ON(C)CC1CC(C)=O: 57 ± 3
C=C=C.C=[N+](C)[O-] → C=C1CCN(C)O1: 58 ± 2
C=C=COc1ccccc1.C=[N+](C)[O-] → C=C1ON(C)CC1Oc1ccccc1: 66 ± 4
C=C=CO.C=[N+](C)[O-] → C=C1ON(C)CC1O: 68 ± 2
C=C=CCCO.C=[N+](C)[O-] → C=C1ON(C)CC1CCO: 74 ± 3
C=C=CN(C)C.C=[N+](C)[O-] → C=C1ON(C)CC1N(C)C: 76 ± 3